Computed reactant, transition state and product (electronic energies, gas phase; ±0.5 kcal/mol)

C#CCCOP(=O)([O-])O.F → C#CCCF.O=P([O-])(O)O

17
reactant, positions in Å
C -0.26 0.22 -0.60
O 0.70 0.24 0.43
P 0.27 0.91 1.84
O 1.46 0.88 2.71
O -0.51 2.14 1.55
O -0.82 -0.16 2.40
C 0.30 -0.59 -1.77
C 0.42 -2.01 -1.48
C 0.50 -3.20 -1.25
H -0.48 1.23 -0.94
H -1.19 -0.24 -0.25
H -0.59 3.04 0.38
H -0.34 -0.82 2.89
H 1.28 -0.18 -2.02
H -0.34 -0.45 -2.64
H 0.57 -4.23 -1.01
F -0.68 3.59 -0.41

17
transition state, 52.9 kcal/mol above the reactant
C -0.09 0.58 -0.74
O 0.36 -0.26 0.79
P 0.24 0.60 2.03
O 1.27 1.61 2.32
O -1.24 1.24 2.04
O 0.09 -0.43 3.25
C 0.70 -0.30 -1.66
C 0.09 -1.60 -1.91
C -0.41 -2.68 -2.13
H 0.34 1.53 -0.48
H -1.14 0.41 -0.61
H -1.31 1.92 1.36
H 0.57 -0.07 3.99
H 1.69 -0.45 -1.23
H 0.79 0.24 -2.60
H -0.87 -3.62 -2.32
F -0.78 1.67 -2.25

17
product, 14.0 kcal/mol relative to the reactant
C -0.74 0.48 -1.26
O 1.21 -0.07 1.08
P 1.05 0.89 2.19
O 1.95 2.04 2.46
O -0.47 1.48 2.06
O 0.96 0.02 3.57
C 0.18 -0.64 -1.71
C -0.54 -1.76 -2.31
C -1.14 -2.69 -2.79
H -0.17 1.25 -0.76
H -1.51 0.11 -0.58
H -0.44 2.36 2.44
H 1.40 0.55 4.24
H 0.72 -0.95 -0.81
H 0.90 -0.24 -2.42
H -1.67 -3.50 -3.22
F -1.39 1.04 -2.36

Bond lengths, start to saddle to product (Å; atoms in order): C1–O2 1.41, 1.81, 3.09; H12–F17 0.98, 3.66, 5.07; C1–F17 3.41, 1.98, 1.40; O5–H12 1.48, 0.96, 0.96


C[Si](C)(C)C1CN1 → C[Si](C)(C)[NH+]1[CH-]C1 ([1,2] shift of a group)

20
reactant, positions in Å
C -1.00 -0.92 -0.17
N -1.81 -0.47 -1.35
C -0.92 -1.62 -1.48
Si 0.29 0.32 0.37
C -0.58 1.77 1.17
C 1.44 -0.50 1.60
C 1.23 0.88 -1.13
H -1.55 -1.46 0.59
H -2.76 -0.80 -1.24
H -0.07 -1.46 -2.12
H -1.36 -2.61 -1.55
H -1.13 1.47 2.06
H 0.14 2.54 1.46
H -1.29 2.21 0.47
H 1.92 -1.37 1.16
H 0.91 -0.82 2.49
H 2.22 0.19 1.91
H 1.84 0.08 -1.55
H 1.90 1.70 -0.88
H 0.55 1.23 -1.90

20
transition state, 36.8 kcal/mol above the reactant
C -0.03 -1.97 -0.47
N -1.08 -0.73 -0.41
C -0.83 -1.53 -1.62
Si 0.16 0.36 0.26
C -0.78 1.97 0.52
C 0.73 -0.18 1.95
C 1.51 0.70 -0.97
H -0.53 -2.80 0.04
H -1.99 -0.88 0.01
H -0.37 -0.97 -2.43
H -1.73 -2.05 -1.93
H -1.64 1.84 1.18
H -0.14 2.73 0.97
H -1.15 2.37 -0.43
H 1.41 -1.02 1.89
H -0.13 -0.47 2.56
H 1.22 0.65 2.46
H 2.29 -0.06 -0.92
H 1.95 1.68 -0.77
H 1.12 0.72 -1.99

20
product, 36.2 kcal/mol relative to the reactant
C 0.03 -2.17 -0.45
N -0.90 -0.87 -0.29
C -0.72 -1.57 -1.58
Si 0.14 0.45 0.29
C -0.96 1.95 0.42
C 0.76 -0.01 1.98
C 1.48 0.72 -0.96
H -0.57 -2.98 -0.03
H -1.83 -1.00 0.10
H -0.18 -0.99 -2.32
H -1.65 -1.98 -1.95
H -1.79 1.78 1.10
H -0.40 2.81 0.80
H -1.38 2.23 -0.55
H 1.38 -0.91 1.91
H -0.07 -0.23 2.65
H 1.35 0.80 2.41
H 2.01 -0.22 -1.14
H 2.19 1.45 -0.57
H 1.09 1.10 -1.90

Changing bonds at start, saddle and product (Å; atoms numbered as listed): C1–Si4 1.87, 2.45, 2.73; N2–Si4 2.83, 1.78, 1.78


FC(F)(F)C1CN1 → C=[NH+][CH-]C(F)(F)F (ring opening)

11
reactant, positions in Å
C 0.94 0.50 -0.77
N 1.14 -0.70 0.06
C 0.07 0.23 0.39
C -1.32 -0.30 0.21
F -2.20 0.71 0.18
F -1.46 -0.99 -0.92
F -1.67 -1.10 1.22
H 1.64 1.31 -0.68
H 0.57 0.29 -1.76
H 1.91 -0.57 0.70
H 0.16 0.86 1.27

11
transition state, 46.7 kcal/mol above the reactant
C 1.48 0.35 -0.86
N 0.98 -0.34 0.19
C -0.18 0.39 0.35
C -1.48 -0.31 0.34
F -2.46 0.49 0.77
F -1.84 -0.76 -0.88
F -1.46 -1.40 1.13
H 2.42 0.89 -0.81
H 0.94 0.29 -1.79
H 1.50 -0.81 0.91
H -0.15 1.45 0.55

11
product, 19.6 kcal/mol relative to the reactant
C 1.83 0.63 -0.66
N 0.77 0.06 -0.10
C -0.51 0.44 -0.02
C -1.48 -0.52 0.50
F -2.46 0.08 1.19
F -2.11 -1.25 -0.45
F -0.89 -1.43 1.31
H 2.78 0.16 -0.55
H 1.70 1.57 -1.17
H 0.96 -0.82 0.37
H -0.84 1.32 -0.53

Changing bonds at start, saddle and product (Å; atoms numbered as listed): C1–C3 1.47, 2.05, 2.43